Computed reactions, easiest found (gas phase, electronic energies; reactants and products apart; closed-shell steps only)

# C=CN=C=C(F)C(=O)Cl
→ O=C(Cl)/C(F)=C1/CC=N1: barrier 37.2 ± 0.6 kcal/mol, reaction energy -1.9 ± 0.6 kcal/mol  (ring closure (ring of 4))
→ C#C.N#CC(F)C(=O)Cl: barrier 55.1 ± 0.6 kcal/mol, reaction energy 17.3 ± 0.6 kcal/mol  (loss of acetylene)
→ O=C(Cl)C1(F)[C]N=CC1: barrier 56.5 ± 0.6 kcal/mol, reaction energy 36.7 ± 2.1 kcal/mol  (ring closure (ring of 5))
→ C=C1N=C1/C(F)=C(\O)Cl: barrier 68.2 ± 0.6 kcal/mol, reaction energy 26.8 ± 0.6 kcal/mol
→ C=CO/C(Cl)=C(/F)C#N: barrier 69.8 ± 0.6 kcal/mol, reaction energy 0.6 ± 0.6 kcal/mol  ([1,5] shift of a group)
→ O=C(Cl)C/C=N\C#CF: barrier 70.3 ± 0.6 kcal/mol, reaction energy 22.3 ± 0.6 kcal/mol  ([1,5] shift of a group)
→ N#C/C(=C\CF)C(=O)Cl: barrier 86.2 ± 0.7 kcal/mol, reaction energy -32.3 ± 0.6 kcal/mol

# C/C=C/C1(N)CCN1
→ C/C=C/C1=NCC1.N: barrier 61.9 ± 0.6 kcal/mol, reaction energy 9.5 ± 0.6 kcal/mol  (loss of ammonia)
→ C/C=C/C(=N)N.C=C: barrier 66.8 ± 2.1 kcal/mol, reaction energy 2.3 ± 0.6 kcal/mol  (retro-[2+2] cycloaddition)
→ CC[C@@H]1N2CC[C@@]12N: barrier 78.3 ± 0.6 kcal/mol, reaction energy 9.8 ± 0.6 kcal/mol

# C=C1C(/N=C/S)=CC1CC
→ C=C1C(NC=S)=CC1CC: barrier 29.4 ± 0.7 kcal/mol, reaction energy -10.6 ± 0.7 kcal/mol  ([1,3] hydrogen shift)

# FC1(C=S)CCCC1
→ F.S=CC1=CCCC1: barrier 55.7 ± 0.6 kcal/mol, reaction energy 7.1 ± 0.6 kcal/mol  (loss of hydrogen fluoride)
→ C=CCC/C(F)=C\S: barrier 55.7 ± 0.6 kcal/mol, reaction energy 19.2 ± 0.6 kcal/mol
→ F.S=C=C1CCCC1: barrier 66.2 ± 0.6 kcal/mol, reaction energy 14.7 ± 0.6 kcal/mol  (loss of hydrogen fluoride)
→ F[C@@]12CC[C@@H](C1)[C@@H]2S: barrier 73.5 ± 0.6 kcal/mol, reaction energy 8.4 ± 0.6 kcal/mol

# CC[C@@](Cl)(C=N)[C@H]1CN1
→ C1=NC1.CC/C(Cl)=C\N: barrier 44.7 ± 0.7 kcal/mol, reaction energy 35.4 ± 0.6 kcal/mol
→ C/C=C(/C=N)C1CN1.Cl: barrier 52.0 ± 0.7 kcal/mol, reaction energy 15.7 ± 0.6 kcal/mol  (loss of hydrogen chloride)
→ CC/C(C=N)=C1/CN1.Cl: barrier 59.5 ± 0.6 kcal/mol, reaction energy 21.5 ± 0.6 kcal/mol  (loss of hydrogen chloride)
→ CCC(=C=N)C1CN1.Cl: barrier 60.5 ± 0.6 kcal/mol, reaction energy 24.6 ± 0.6 kcal/mol  (loss of hydrogen chloride)
→ C=C(N)C(Cl)(C=N)CC: barrier 66.3 ± 0.6 kcal/mol, reaction energy -15.9 ± 0.6 kcal/mol

# C[C@@H](S)O[C@@](C)(O)F
→ CC(=O)OC(C)S.F: barrier 28.5 ± 0.6 kcal/mol, reaction energy -2.4 ± 0.6 kcal/mol  (loss of hydrogen fluoride)
→ CC(=O)F.CC(O)S: barrier 42.4 ± 0.6 kcal/mol, reaction energy 5.2 ± 0.6 kcal/mol
→ CC(O)(O)F.CC=S: barrier 42.9 ± 0.6 kcal/mol, reaction energy 13.7 ± 0.6 kcal/mol
→ CC(=O)O.C[C]S.F: barrier 52.3 ± 0.6 kcal/mol, reaction energy 59.4 ± 0.6 kcal/mol
→ C=CS.CC(O)(O)F: barrier 63.8 ± 0.6 kcal/mol, reaction energy 16.4 ± 0.6 kcal/mol

# CC[C@@]1(C)CCC[C@@H]1CN
→ C=N.CCC1(C)CCCC1: barrier 104.2 ± 0.7 kcal/mol, reaction energy 22.2 ± 0.7 kcal/mol
→ C=C(CC)CCCCCN: barrier 107.1 ± 0.7 kcal/mol, reaction energy 15.9 ± 0.7 kcal/mol

# BrC1OC[SiH2]1.OC1(Br)N=N1
→ BrCOC[SiH2]OC1(Br)N=N1: barrier 26.3 ± 0.7 kcal/mol, reaction energy -50.1 ± 0.7 kcal/mol
→ Br[C@@H]1OC[Si@H]1OC1(Br)N=N1.[H][H]: barrier 34.1 ± 0.7 kcal/mol, reaction energy -19.7 ± 0.7 kcal/mol
→ OC(Br)[SiH2]COC1(Br)N=N1: barrier 51.0 ± 0.7 kcal/mol, reaction energy -24.3 ± 0.7 kcal/mol

# C[C@@]12C=C(N)[C@]1(C)O2
→ CC1=CC(=[NH2+])C1(C)[O-]: barrier 7.3 ± 0.6 kcal/mol, reaction energy 0.7 ± 0.6 kcal/mol  (ring opening)
→ Cc1cc(N)c(C)o1: barrier 36.6 ± 2.1 kcal/mol, reaction energy -56.2 ± 0.6 kcal/mol  (ring opening)

# C[C@@H]1CC[C@@H](F)N1CCN
→ C=CN1[C@H](C)CC[C@H]1F.N: barrier 64.5 ± 0.7 kcal/mol, reaction energy 9.1 ± 0.7 kcal/mol  (loss of ammonia)
→ C=CCCC(F)NCCN: barrier 74.3 ± 0.7 kcal/mol, reaction energy 17.6 ± 0.7 kcal/mol
→ CC1C[CH-]C(F)[NH+]1CCN: barrier 85.3 ± 0.7 kcal/mol, reaction energy 78.9 ± 0.7 kcal/mol  (hydrogen shift)
→ C[C@@H]1CC[C@@H](F)NCCN1: barrier 99.7 ± 0.8 kcal/mol, reaction energy 5.5 ± 0.7 kcal/mol

# CS[C@@]1(O)C[C@H](F)N=N1
→ CS[C@@]1(O)C[C@@H]1F.N#N: barrier 37.3 ± 2.1 kcal/mol, reaction energy -20.4 ± 0.6 kcal/mol  (loss of nitrogen)
→ C=S.OC1=NNC(F)C1: barrier 38.0 ± 0.6 kcal/mol, reaction energy 14.1 ± 0.6 kcal/mol
→ CSC(=O)CC(F)N=N: barrier 44.4 ± 0.6 kcal/mol, reaction energy -0.9 ± 0.6 kcal/mol
→ CS.OC1=NN=C(F)C1: barrier 44.5 ± 0.6 kcal/mol, reaction energy 8.4 ± 0.7 kcal/mol  (loss of methanethiol)
→ CS.O=C1CC(F)N=N1: barrier 47.4 ± 0.6 kcal/mol, reaction energy 13.4 ± 0.7 kcal/mol  (loss of methanethiol)
→ CSC1(O)C=CN=N1.F: barrier 67.8 ± 0.6 kcal/mol, reaction energy 15.5 ± 0.6 kcal/mol  (loss of hydrogen fluoride)
→ CSC1=CC(F)N=N1.O: barrier 71.7 ± 0.6 kcal/mol, reaction energy 18.5 ± 0.6 kcal/mol  (loss of water)
→ CS[C@@]12C[C@H](F)NN1O2: barrier 83.8 ± 0.7 kcal/mol, reaction energy 31.2 ± 0.6 kcal/mol

# CSCC(=N)C(C)=O
→ C=C(N)C(C)=O.C=S: barrier 43.7 ± 0.6 kcal/mol, reaction energy 26.5 ± 0.6 kcal/mol
→ C=C([O-])C(=[NH2+])CSC: barrier 48.2 ± 0.6 kcal/mol, reaction energy 24.6 ± 0.6 kcal/mol  ([1,4] hydrogen shift)
→ C=C(O)C(=N)CSC: barrier 71.4 ± 0.6 kcal/mol, reaction energy 8.2 ± 0.6 kcal/mol  ([1,3] hydrogen shift)
→ C.CSCC#N.[C-]#[O+]: barrier 78.4 ± 1.0 kcal/mol, reaction energy 12.0 ± 0.6 kcal/mol
→ CC(=O)C#N.CSC: barrier 98.8 ± 0.6 kcal/mol, reaction energy 16.0 ± 0.6 kcal/mol